Loss of ethylene, calculated barrier and reaction energy (electronic energies, gas phase; products apart, ions in contact; closed-shell steps only; from a machine-learned potential, ±0.6 kcal/mol)

barrier, reaction energy in kcal/mol
CC[C@H]1C=CS[C@@]1(Cl)CCl>>C=C.ClCC1(Cl)C=CCS1  62.8  +26.5
CC[C@H]1OC[C@H](C)S1>>C=C.CC(C)SC=O  97.2  +20.7
CCC(=C=O)CNC>>C=C.CNCC#CO  73.6  +57.2
CCSN1CCC(=O)S1>>C=C.O=C1CCN(S)S1  60.1  +28.4
CCC(C)C(=S)C(O)O>>C/C=C(\S)C(O)O.C=C  49.1  +27.3
C/C([O-])=C\C(=O)CCCl>>C/C([O-])=C\C(=O)Cl.C=C  35.2  +10.3